Calculated barriers (gas phase, electronic energies; relative to separate molecules; closed-shell steps only)

From C/C(N)=N/C(C)(C)O

| product | barrier (kJ/mol) |
|---|---|
| CC(=N)N.CC(C)=O | 179 ± 2 |
| CC(=N)NC(C)(C)O | 248 ± 2 |
| C=C(N)NC(C)(C)O | 258 ± 3 |
| C.CC(=N)/N=C(/C)O | 259 ± 2 |
| C.CC(=O)/N=C(/C)N | 333 ± 2 |
| C.CC(C)(O)N=C=N | 421 ± 2 |

From C1=CNCCN=1.FC/N=C\Br

| product | barrier (kJ/mol) |
|---|---|
| C1=CNCC[N-]1.FC=[N+]=CBr | 87 ± 9 |

From C/C=C(C)/C(CCF)=N\C=N

| product | barrier (kJ/mol) |
|---|---|
| CC/C(C)=C(/CCF)N=C=N | 149 ± 3 |

From FC#CC1=CC1.FC1C=C1S

| product | barrier (kJ/mol) |
|---|---|
| FC1=C=C2C[C@H]2[C@]2(S)[C@@H](F)[C@H]12 | 71 ± 3 |
| FC1=C=C2C[C@H]2[C@@]2(S)[C@@H](F)[C@@H]12 | 80 ± 3 |
| FC1=C=C2C[C@H]2[C@@H]2[C@@H](F)[C@]12S | 83 ± 3 |
| FC#C[C@H]1C[C@@H]1[C@@H]1C(=S)[C@H]1F | 85 ± 3 |
| F/C=C(\C1=CC1)[C@H]1C(=S)[C@@H]1F | 99 ± 3 |
| FC(=C=C1CC1)SC1=CC1F | 118 ± 3 |

From NC12CC1=NCS2

| product | barrier (kJ/mol) |
|---|---|
| C=NC(=C)C(N)=S | 32 ± 2 |
| [C-]#[N+]CSC(=C)N | 47 ± 2 |

From C#C/C(S)=C/O.CC(F)(F)CCl

| product | barrier (kJ/mol) |
|---|---|
| C=C=C(S)[C@H](O)[C@@H](Cl)C(C)(F)F | 250 ± 9 |